Lowest calculated barriers found (gas phase, electronic energies; reactants and products apart)

product, barrier, reaction energy (kJ/mol)

Start: C#CC1=C(S)P(O)NC1
C=C=C1CNP(O)C1=S	118 ± 3	11 ± 3
C#CC1=C(S)P=NC1.O	237 ± 3	140 ± 3
Start: CC#CN1CN1.OC1=COCC1
CC(=C=NCN)C1OCCC1=O	47 ± 4	-360 ± 4
CC1=C=NCN[C@]2(O)CCO[C@H]12	84 ± 9	-303 ± 4